Calculated reaction energies (electronic energies, gas phase; reactants and products apart; closed-shell steps only; from a machine-learned potential)

Reactions of COC/[N+](C)=C\[BH2-]S

| product | reaction energy (kJ/mol) | kind |
|---|---|---|
| COCN(C)CBS | -65 ± 2 | [1,2] hydrogen shift |
| COC[NH+](C)C1[BH2-]S1 | 32 ± 2 |  |
| COC/[N+](C)=C\B[S-].[H][H] | 75 ± 2 | loss of hydrogen |
| C.C/N=C/BS.C=O | 17 ± 2 |  |

---

Reactions of CSC1CONC1=O

| product | reaction energy (kJ/mol) | kind |
|---|---|---|
| CSC1CON=C1O | 15 ± 2 | [1,3] hydrogen shift |
| C=S.OC1=CCON1 | 209 ± 2 |  |
| CSC1=C(O)NOC1 | 77 ± 2 | [1,3] hydrogen shift |
| CSC1=C([O-])N[OH+]C1 | 276 ± 2 | hydrogen shift |

---

Reactions of CCC(=C=O)C1CO1

| product | reaction energy (kJ/mol) | kind |
|---|---|---|
| CCC1=CCOC1=O | -210 ± 1 | [1,3] shift of a group |
| CC/C(C=O)=C/C=O | -103 ± 1 |  |
| CCC1=COCC1=O | -151 ± 1 | [1,3] shift of a group |
| CCC#COCC=O | 82 ± 1 |  |
| C=C.OC#CC1CO1 | 244 ± 1 | loss of ethylene |

---

Reactions of Nc1nc[nH]c1O.O=C1CCC1

| product | reaction energy (kJ/mol) | kind |
|---|---|---|
| NC1(C2(O)CCC2)N=CNC1=O | -88 ± 4 | addition |
| Oc1[nH]cnc1NC1(O)CCC1 | -58 ± 4 | addition |
| Nc1c(O)ncn1C1(O)CCC1 | -59 ± 4 | addition |
| CCCC(=O)Nc1nc[nH]c1O | -199 ± 4 |  |
| N=C1N=CNC1(O)OC1CCC1 | -10 ± 4 | addition |
| NC1=NCNC1(O)C1CC(=O)C1 | -57 ± 4 | addition |

---

Reactions of C[SiH2]CBr.C[Si]1(O)CC1=S

| product | reaction energy (kJ/mol) | kind |
|---|---|---|
| C[Si@@H](CBr)[C@H]1C[Si@](C)(O)S1 | -337 ± 3 |  |
| C[SiH2]C(Br)C(=S)[Si](C)(C)O | -228 ± 3 |  |

---

Reactions of CC(Cl)C1=CCOC1

| product | reaction energy (kJ/mol) | kind |
|---|---|---|
| C=CC1=CCOC1.Cl | 69 ± 2 | loss of hydrogen chloride |
| C=C[C@@H](C=O)[C@@H](C)Cl | 1 ± 2 |  |
| C=C(CC=O)C(C)Cl | -11 ± 2 |  |
| C[C@@H](Cl)[C@@]12CO[C@@H]1C2 | 126 ± 2 |  |
| C[C@@H](Cl)[C@H]1[C@H]2CO[C@H]21 | 147 ± 2 |  |

---

Reactions of CC1(P)NCO1.ClC1=NCNC1

| product | reaction energy (kJ/mol) | kind |
|---|---|---|
| CC1(P)OCN1C1=NCNC1.Cl | -51 ± 4 |  |
| C[C@@]1(PN2CNC[C@@H]2Cl)NCO1 | -103 ± 4 | addition |

---

Reactions of C=C(C)/C=C\C(=O)O

| product | reaction energy (kJ/mol) | kind |
|---|---|---|
| CC1=CC=C(O)OC1 | 40 ± 1 | ring closure (ring of 6) |
| C/C(=C/C=C=O)CO | 96 ± 1 | [1,5] shift of a group |
| C[C@@]12C[C@@H]1C=C(O)O2 | 94 ± 1 |  |
| C=CC(=C)C.O=C=O | -34 ± 1 | loss of carbon dioxide |
| CC1C=CC(=O)OC1 | -31 ± 1 |  |